Easiest reactions found, calculated (gas phase, electronic energies; products apart; machine-learned potential)

reaction, barrier, reaction energy (kJ/mol)
N[C@H]1CCNO[C@]1(F)Br -> Br.NC1=C(F)ONCC1 | 162 ± 3 | +100 ± 3
N[C@H]1CCNO[C@]1(F)Br -> N[C@H](Br)[C@]1(F)CCNO1 | 271 ± 3 | -18 ± 3
N[C@H]1CCNO[C@]1(F)Br -> N=CC[C@H](N)[C@@](O)(F)Br | 278 ± 9 | -123 ± 3
N[C@H]1CCNO[C@]1(F)Br -> N[C@H]1C[C@H](N)[C@@](F)(Br)O1 | 307 ± 3 | -162 ± 3
N[C@H]1CCNO[C@]1(F)Br -> FC1(Br)C=CCNO1.N | 325 ± 3 | +80 ± 3
CN[C@H]1CN[C@@H](C)NC1=O -> CN[C@H]1CN[C@@H](C)N=C1O | 188 ± 3 | +36 ± 3
CN[C@H]1CN[C@@H](C)NC1=O -> CNC1=C([O-])NC(C)[NH2+]C1 | 267 ± 3 | +218 ± 3
CN[C@H]1CN[C@@H](C)NC1=O -> C=CNC(=O)C(CN)NC | 297 ± 3 | +46 ± 3
CN[C@H]1CN[C@@H](C)NC1=O -> CNC(C=O)CNC(C)=N | 364 ± 3 | +88 ± 3
CN[C@H]1CN[C@@H](C)NC1=O -> C.CNC1CNC=NC1=O | 370 ± 3 | +72 ± 3
CN[C@H]1CN[C@@H](C)NC1=O -> CN[C@H]1CN2[C@@H](C)N[C@@]12O | 383 ± 3 | +206 ± 3
CN[C@H]1CN[C@@H](C)NC1=O -> CN[C@H]1CN[C@@H](C)N1C=O | 408 ± 3 | +26 ± 3
C=C=COC(N)N=C=O -> C=C(C=O)C(=O)/N=C/N | 82 ± 3 | -125 ± 3
C=C=COC(N)N=C=O -> C=CC=O.N=CN=C=O | 151 ± 3 | -39 ± 3
C=C=COC(N)N=C=O -> C#CC.NC(=O)N=C=O | 209 ± 3 | -73 ± 3
CC(C#[N+]C=O)[BH-]1CCNC1=O -> CC(/C=N/C=O)B1CCNC1=O | 65 ± 4 | -101 ± 4
CC(C#[N+]C=O)[BH-]1CCNC1=O -> CC([BH2-]CCN=C=O)C#[N+]C=O | 402 ± 4 | +105 ± 4
NC(=O)C(=O)C(F)S -> F.NC(=O)C(=O)C=S | 217 ± 2 | +57 ± 2
NC(=O)C(=O)C(F)S -> N=C1O[C@]1(O)[C@@H](F)S | 220 ± 2 | +183 ± 2
NC(=O)C(=O)C(F)S -> N=C(O)C(=O)C(F)S | 225 ± 2 | +57 ± 2
NC(=O)C(=O)C(F)S -> NC(=O)/C(O)=C(\F)S | 313 ± 2 | +15 ± 2
CC/C(F)=C(/CCl)C1CS1 -> C/C=C(F)/C(=C/CS)CCl | 209 ± 3 | +6 ± 3
CC/C(F)=C(/CCl)C1CS1 -> CC/C(F)=C(/CCl)CC=S | 212 ± 3 | +10 ± 3
CC/C(F)=C(/CCl)C1CS1 -> CCC1(F)SCC=C1CCl | 213 ± 3 | -72 ± 3
CC/C(F)=C(/CCl)C1CS1 -> C=C(/C(F)=C/C)C1CS1.Cl | 216 ± 3 | +66 ± 3
CC/C(F)=C(/CCl)C1CS1 -> CCC(F)/C(=C\C=S)CCl | 250 ± 9 | +7 ± 3
CC/C(F)=C(/CCl)C1CS1 -> C=C(S)/C(CCl)=C(/F)CC | 277 ± 9 | +9 ± 3